[2,5] sigmatropic shift, calculated barrier and reaction energy (gas phase, no zero-point energy; closed-shell steps only; machine-learned potential, ±0.7 kcal/mol)

(barrier, reaction energy; kcal/mol)
- [C-]#[N+]Cc1ccco1 → C=C1C=CC(C#N)O1: 52.0, -6.5
- [C-]#[N+]Cc1ccc(OC)cc1 → C=C1C=CC(C#N)(OC)C=C1: 58.8, +10.8
- [C-]#[N+]Cc1cccs1 → C=C1C=CC(C#N)S1: 60.7, -5.3
- [C-]#[N+]Cc1ccccc1 → C=C1C=CC(C#N)C=C1: 68.6, +6.1
- [C-]#[N+]Cc1ccc(Cl)cc1 → C=C1C=CC(Cl)(C#N)C=C1: 69.5, +8.7
- [C-]#[N+]Cc1ccc(C#N)cc1 → C=C1C=CC(C#N)(C#N)C=C1: 72.6, +15.8